Calculated reaction path (gas phase, electronic energies; from a machine-learned potential, ±0.5 kcal/mol)

C=C(C)C1C=CC=CC=C1 → C[C@@]12C[C@H]3C=C[C@@H]1[C@@H]2C=C3

22
reactant, positions in Å
C -1.28 -0.01 -1.05
C -1.20 1.33 -0.98
C -0.57 2.11 0.06
C -0.46 1.73 1.35
C -0.93 0.49 1.92
C -1.03 -0.69 1.29
C -0.55 -0.95 -0.11
C 0.96 -0.91 -0.31
C 1.41 -1.09 -1.73
C 1.83 -0.79 0.69
H -1.87 -0.46 -1.84
H -1.68 1.89 -1.78
H -0.28 3.12 -0.20
H -0.08 2.47 2.05
H -1.22 0.53 2.96
H -1.47 -1.52 1.82
H -0.85 -1.97 -0.38
H 2.49 -1.20 -1.78
H 0.95 -1.97 -2.18
H 1.13 -0.23 -2.34
H 1.51 -0.66 1.71
H 2.90 -0.81 0.50

22
transition state, 36 kcal/mol above the reactant
C -1.18 -0.16 -1.02
C -1.14 1.21 -0.92
C -0.53 1.95 0.10
C 0.01 1.32 1.24
C -0.82 0.30 1.93
C -1.15 -0.86 1.35
C -0.67 -1.17 -0.03
C 0.76 -0.81 -0.30
C 1.36 -1.10 -1.65
C 1.41 0.04 0.60
H -1.51 -0.57 -1.97
H -1.50 1.76 -1.79
H -0.31 2.99 -0.08
H 0.55 1.97 1.91
H -1.17 0.54 2.92
H -1.80 -1.56 1.86
H -0.93 -2.18 -0.34
H 2.28 -1.69 -1.53
H 0.68 -1.67 -2.28
H 1.63 -0.19 -2.19
H 1.46 -0.26 1.63
H 2.30 0.55 0.24

22
product, -14 kcal/mol relative to the reactant
C -0.74 -0.02 -1.18
C -1.11 1.37 -0.89
C -0.63 1.99 0.20
C 0.24 1.21 1.15
C -0.71 0.33 1.92
C -1.21 -0.76 1.31
C -0.79 -1.11 -0.05
C 0.51 -0.58 -0.57
C 1.38 -1.49 -1.41
C 1.24 0.35 0.37
H -1.01 -0.40 -2.16
H -1.79 1.87 -1.56
H -0.92 3.00 0.44
H 0.78 1.88 1.82
H -1.04 0.62 2.91
H -1.95 -1.38 1.80
H -1.09 -2.09 -0.41
H 1.99 -2.13 -0.77
H 0.77 -2.12 -2.05
H 2.05 -0.90 -2.05
H 1.84 -0.23 1.06
H 1.91 1.00 -0.21

Bond lengths, start to saddle to product (Å; atoms in order): C1-C8 2.52, 2.17, 1.50; C4-C10 3.47, 2.00, 1.54


C[C@H]1CC(=O)C[C@@H]1Br → Br.CC1C=CC(=O)C1 (loss of hydrogen bromide)

17
reactant, positions in Å
C -0.17 1.18 -1.38
C -0.78 0.49 -0.16
C -0.82 -1.03 -0.33
C 0.53 -1.52 0.17
O 1.00 -2.61 -0.01
C 1.21 -0.38 0.92
C 0.14 0.68 1.06
Br -0.88 0.37 2.71
H 0.80 0.76 -1.63
H -0.05 2.24 -1.20
H -0.82 1.05 -2.24
H -1.76 0.91 0.04
H -1.58 -1.48 0.31
H -1.00 -1.36 -1.35
H 2.03 -0.01 0.29
H 1.64 -0.72 1.86
H 0.51 1.69 1.16

17
transition state, 51 kcal/mol above the reactant
C -0.37 1.14 -1.55
C -0.71 0.46 -0.21
C -0.68 -1.07 -0.33
C 0.76 -1.44 0.02
O 1.37 -2.42 -0.32
C 1.27 -0.33 0.89
C 0.42 0.77 0.71
Br -0.75 0.26 3.13
H 0.57 0.77 -1.95
H -0.30 2.22 -1.43
H -1.16 0.93 -2.26
H -1.65 0.84 0.17
H -1.32 -1.52 0.43
H -0.96 -1.44 -1.31
H 2.30 -0.25 1.20
H 0.60 -0.46 1.95
H 0.61 1.77 1.07

17
product, +14 kcal/mol relative to the reactant
C -0.66 1.25 -1.59
C -0.50 0.49 -0.27
C -0.47 -1.03 -0.43
C 0.87 -1.48 0.15
O 1.27 -2.62 0.21
C 1.56 -0.27 0.63
C 0.81 0.81 0.40
Br -1.28 -0.36 3.42
H 0.14 0.97 -2.28
H -0.61 2.32 -1.43
H -1.61 1.01 -2.06
H -1.32 0.79 0.39
H -1.27 -1.54 0.10
H -0.52 -1.34 -1.47
H 2.54 -0.30 1.09
H -0.04 -0.27 2.72
H 1.09 1.83 0.65

Bond lengths, start to saddle to product (Å; atoms in order): C6-H16 1.09, 1.26, 2.63; C7-Br8 1.96, 2.74, 3.85; Br8-H16 2.88, 1.93, 1.42